Isomers by computed energy, kcal/mol (electronic energies, gas phase; best shapes found; machine-learned potential)

| isomer | energy |
|---|---|
| CN(/C=C/CF)CON=O | 0.0 |
| CN(/C=C/CF)C[N+](=O)[O-] | 0.8 ± 0.7 |
| CN(/C=C/CF)/C=[N+](\[O-])O | 14.5 ± 0.7 |

| isomer | energy |
|---|---|
| CC(=O)C/C=C/N(C)CNC(C)=O | 0.0 |
| CC(=O)/C=C\CN(C)CNC(C)=O | 1.7 ± 0.9 |
| C=C(O)NCN(C)/C=C/CC(C)=O | 25.4 ± 0.9 |

| isomer | energy |
|---|---|
| C=C(Cl)C#CCl | 0.0 |
| C=C=C=C(Cl)Cl | 4.8 ± 0.4 |
| C=C1C(Cl)=C1Cl | 18.6 ± 0.4 |

| isomer | energy |
|---|---|
| CN[C@H](C)C(=O)[C@@H](C)N | 0.0 |
| CNC(C)/C(O)=C(/C)N | 6.6 ± 0.6 |
| CN/C(C)=C(/O)C(C)N | 8.4 ± 0.6 |